Partners for C#CN(C)C: lowest calculated barriers found (electronic energies, gas phase; relative to separate molecules; machine-learned potential, ±0.03 eV)

| partner | products | barrier (eV) | reaction energy (eV) |
|---|---|---|---|
| nitrone | CN1CC=C(N(C)C)O1 | 0.48 | -2.31 |
| imidazole | C=C(N(C)C)n1ccnc1 | 0.97 | -1.83 |
| pyridine | CN(C)C1=C[C@@H]2C=C[C@H]1N=C2 | 1.58 | -0.78 |
| ammonia | CN(C)/[C-]=C/[NH3+] | 1.61 | +1.16 |
| ethanol | C=C(OCC)N(C)C | 1.67 | -1.77 |
| water | C=C(O)N(C)C | 1.76 | -1.59 |